Easiest reactions found, calculated (gas phase, no zero-point energy; reactants and products apart; closed-shell steps only; machine-learned potential, ±2 kJ/mol)

CC#C[C@@H](S)[C@H](N)F
- CC#C/C(S)=C/N.F: barrier 181 kJ/mol, reaction energy 44 kJ/mol  (loss of hydrogen fluoride)
- CC#CC(S)C=N.F: barrier 195 kJ/mol, reaction energy 76 kJ/mol  (loss of hydrogen fluoride)
- CC=C=CS.N=CF: barrier 242 kJ/mol, reaction energy 93 kJ/mol
- C/C=C1/S[C@H]1[C@H](N)F: barrier 265 kJ/mol, reaction energy -32 kJ/mol
- C=C=C=CC(N)F.S: barrier 295 kJ/mol, reaction energy 134 kJ/mol  (loss of hydrogen sulfide)

CC(=O)C1C=C([SiH3])C1
- C=C([SiH3])/C=C/C(C)=O: barrier 133 kJ/mol, reaction energy -49 kJ/mol  (ring opening)
- C[C@@H]1O[C@H]2C([SiH3])=C[C@@H]12: barrier 330 kJ/mol, reaction energy 100 kJ/mol

C#CCC(Cl)=C=CN
- C#CC/C(Cl)=C/C=N: barrier 194 kJ/mol, reaction energy -77 kJ/mol  ([1,3] hydrogen shift)
- C=C1CC1(Cl)C#CN: barrier 213 kJ/mol, reaction energy 35 kJ/mol

C1=C(C2CC2)C1.CNP(N)CBr
- CNP(N)[C@@H](Br)[C@H]1C[C@@H]1C1CC1: barrier 360 kJ/mol, reaction energy -201 kJ/mol  (addition)